Ring closure (ring of 4), calculated reaction energy and barrier (gas phase, no zero-point energy)

reaction energy, barrier in kJ/mol
- C=C/C(S)=C(\CCl)SC → CSC1(CCl)CC=C1S: 24 ± 3, 159 ± 3
- O=C=NC#CC(P)Cl → O=C=NC1=[C-]C(Cl)[PH2+]1: 177 ± 2, 184 ± 2
- C=C(C=S)NCC → CCNC1=CSC1: 37 ± 2, 158 ± 2
- C=C(O)/C(O)=C/C → CC1CC(O)=C1O: 42 ± 1, 185 ± 1
- B/C(=C/C)C(=C)O → BC1=C(O)CC1C: -3 ± 2, 165 ± 2
- C=C(O)/C(=C/Cl)OC → COC1=C(O)CC1Cl: 19 ± 2, 155 ± 2